Computed reactant, transition state and product (gas phase, no zero-point energy; machine-learned potential, ±0.7 kcal/mol)

C[C+](C)Cc1ccc(C(F)(F)F)cc1 → CC[C+](C)c1ccc(C(F)(F)F)cc1

26
reactant, positions in Å
C -2.3 1.2 -1.1
C -1.4 0.1 -1.6
C -2.1 -1.2 -1.5
C -0.1 0.3 -2.1
C 0.4 0.1 -0.7
C 0.8 -1.2 -0.2
C 1.4 -1.3 1.0
C 1.6 -0.2 1.8
C 2.2 -0.3 3.2
F 1.7 0.6 4.0
F 3.5 -0.1 3.0
F 2.1 -1.5 3.7
C 1.2 1.1 1.4
C 0.6 1.2 0.1
H -3.0 1.3 -1.9
H -1.7 2.2 -1.1
H -2.7 1.1 -0.2
H -2.5 -1.4 -0.5
H -1.4 -2.1 -1.8
H -2.9 -1.2 -2.2
H 0.2 -0.5 -2.8
H 0.1 1.3 -2.5
H 0.7 -2.0 -0.9
H 1.7 -2.3 1.4
H 1.3 2.0 2.0
H 0.3 2.2 -0.2

26
transition state, 35 kcal/mol above the reactant
C -2.1 1.3 -1.2
C -1.0 0.3 -1.4
C -1.7 -1.1 -2.0
C -0.1 0.5 -2.5
C -0.1 0.0 -0.2
C 0.2 -1.3 0.2
C 1.0 -1.4 1.3
C 1.5 -0.3 2.0
C 2.4 -0.4 3.2
F 2.0 0.4 4.2
F 3.6 -0.2 2.9
F 2.3 -1.7 3.7
C 1.2 1.0 1.6
C 0.4 1.1 0.4
H -2.7 1.4 -2.2
H -1.7 2.3 -1.0
H -2.8 1.0 -0.4
H -2.3 -1.4 -1.1
H -1.0 -1.9 -2.3
H -2.4 -0.9 -2.8
H 0.7 -0.2 -2.6
H -0.3 1.3 -3.2
H -0.1 -2.1 -0.3
H 1.3 -2.4 1.7
H 1.5 1.9 2.1
H 0.1 2.1 0.1

26
product, -6 kcal/mol relative to the reactant
C -1.5 1.7 -1.6
C -0.7 0.5 -1.4
C -1.7 -1.5 -2.4
C -0.6 -0.5 -2.5
C 0.0 0.3 -0.1
C 0.7 -0.9 0.1
C 1.4 -1.1 1.3
C 1.3 -0.1 2.3
C 2.1 -0.3 3.6
F 1.6 0.5 4.5
F 3.4 -0.1 3.4
F 1.9 -1.6 4.0
C 0.6 1.1 2.1
C -0.0 1.3 0.9
H -2.3 1.4 -2.3
H -0.9 2.4 -2.2
H -2.0 2.1 -0.7
H -1.6 -2.1 -1.5
H -1.7 -2.2 -3.2
H -2.7 -1.0 -2.4
H 0.4 -1.0 -2.5
H -0.7 0.1 -3.4
H 0.8 -1.7 -0.7
H 1.9 -2.0 1.5
H 0.6 1.9 2.8
H -0.6 2.2 0.7

Changing bonds at start, saddle and product (Å; atoms numbered as listed): C2–C3 1.48, 1.60, 2.46; C4–C5 1.55, 2.34, 2.53; C2–C5 2.04, 1.53, 1.41; C3–C4 2.55, 2.29, 1.55


S=C1OCC=C1Br → O=CCC(Br)=C=S

10
reactant, positions in Å
S 2.1 -2.0 0.6
C 1.0 -0.8 0.2
O 1.4 0.4 -0.3
C 0.2 1.2 -0.5
C -1.0 0.3 -0.1
C -0.4 -0.8 0.4
Br -1.4 -2.3 1.0
H 0.1 1.4 -1.6
H 0.3 2.1 0.1
H -2.0 0.6 -0.1

10
transition state, 55 kcal/mol above the reactant
S 2.4 -1.5 1.0
C 1.1 -0.7 0.4
O 1.4 0.5 -0.3
C 0.2 1.0 -0.8
C -0.9 0.2 -0.3
C -0.3 -0.9 0.3
Br -1.2 -2.2 1.2
H -0.7 1.3 0.3
H 0.2 1.9 -1.4
H -1.9 0.3 -0.7

10
product, +21 kcal/mol relative to the reactant
S 2.5 -1.7 1.0
C 1.1 -1.2 0.7
O 1.5 1.0 -0.9
C 0.3 1.2 -0.9
C -0.7 0.4 -0.2
C -0.2 -0.8 0.5
Br -1.5 -1.9 1.3
H -1.2 1.0 0.5
H -0.1 2.1 -1.4
H -1.4 0.1 -0.9

Bond lengths, start to saddle to product (Å; atoms in order): C2–O3 1.35, 1.47, 2.74; C4–H8 1.09, 1.47, 2.11; C5–H8 2.16, 1.25, 1.10